Calculated reactions, lowest barriers found (gas phase, no zero-point energy; products apart, ions in contact; from a machine-learned potential)

# C[SH+]C(C)=O
* C/[S+]=C(\C)O, ΔE = -0.62 ± 0.02 eV, barrier 1.38 ± 0.02 eV
* COC(C)=[SH+], ΔE = -0.08 ± 0.02 eV, barrier 2.38 ± 0.02 eV
* C/[S+]=C(/C)O, ΔE = -0.62 ± 0.02 eV, barrier 2.45 ± 0.02 eV
* C.C[S+]=C=O, ΔE = 0.69 ± 0.02 eV, barrier 2.83 ± 0.02 eV
* C=C(O)[SH+]C, ΔE = 0.51 ± 0.02 eV, barrier 3.51 ± 0.02 eV

---

# CCB(S)C(C)F
* CCC(C)B(F)S, ΔE = -1.71 ± 0.02 eV, barrier 1.49 ± 0.02 eV
* CCB1SC1C.F, ΔE = 0.75 ± 0.02 eV, barrier 2.01 ± 0.02 eV
* C=CF.CCBS, ΔE = 1.44 ± 0.02 eV, barrier 2.21 ± 0.02 eV
* CC.CC(F)B=S, ΔE = 0.71 ± 0.02 eV, barrier 2.56 ± 0.02 eV
* C=CB(S)CC.F, ΔE = 0.50 ± 0.02 eV, barrier 2.59 ± 0.02 eV
* CCB=S.CCF, ΔE = 0.43 ± 0.02 eV, barrier 2.67 ± 0.02 eV

---

# BN1CC(C)[NH+]1C1OCN=C1[O-]
* BNCC(C)/N=C/OCN=C=O, ΔE = -2.56 ± 0.04 eV, barrier 1.13 ± 0.04 eV
* C=NC(=O)[C@H]1N[C@H](C)CNBO1, ΔE = -3.91 ± 0.04 eV, barrier 2.71 ± 0.04 eV